Computed reactions, easiest found (gas phase, electronic energies; products apart; closed-shell steps only; ±2 kJ/mol)

**C[C@@H]1CNC[C@H]1CS**
→ C[C-]1C[NH2+]CC1CS: Ea = 309 kJ/mol, ΔE +280 kJ/mol
→ C=C1CNCC1C.S: Ea = 311 kJ/mol, ΔE +82 kJ/mol
→ C=S.CC1CCNC1: Ea = 340 kJ/mol, ΔE +118 kJ/mol
→ C=NCC(C)CCS: Ea = 440 kJ/mol, ΔE +50 kJ/mol
→ C=NCC(CC)CS: Ea = 445 kJ/mol, ΔE +49 kJ/mol